Computed reactions, easiest found (gas phase, electronic energies; products apart)

Reactant: C=CC(N)(/C=C(/C)Cl)OF
Product: C=CC(N)(F)O/C=C(/C)Cl
Barrier: 26.4 ± 0.8 kcal/mol
Reaction energy: -77.2 ± 0.7 kcal/mol

Reactant: C=CC(N)(/C=C(/C)Cl)OF
Product: C=COC(N)(F)/C=C(/C)Cl
Barrier: 26.5 ± 0.8 kcal/mol
Reaction energy: -78.0 ± 0.7 kcal/mol

Reactant: C=CC(N)(/C=C(/C)Cl)OF
Product: C/C(Cl)=C/F.C=CC(N)=O
Barrier: 39.9 ± 2.2 kcal/mol
Reaction energy: -77.9 ± 0.7 kcal/mol

Reactant: C=CC(N)(/C=C(/C)Cl)OF
Product: C=CC(=N)/C=C(/C)Cl.OF
Barrier: 40.8 ± 0.7 kcal/mol
Reaction energy: 14.1 ± 0.7 kcal/mol

---

Reactant: CN(P)C(F)C=S
Product: C[N+](=P)C(F)C[S-]
Barrier: 35.4 ± 0.5 kcal/mol
Reaction energy: 26.0 ± 2.1 kcal/mol

Reactant: CN(P)C(F)C=S
Product: CN=P.F/C=C/S
Barrier: 39.7 ± 0.5 kcal/mol
Reaction energy: 27.0 ± 0.5 kcal/mol

Reactant: CN(P)C(F)C=S
Product: C=NP.F/C=C\S
Barrier: 55.4 ± 0.5 kcal/mol
Reaction energy: 23.5 ± 0.5 kcal/mol